Calculated reaction energies (gas phase, no zero-point energy; relative to separate molecules; closed-shell steps only; ±0.8 kcal/mol)

reactant: C[C:3]#[C:2]C/[O+]=C(/CC(F)F)[OH:1]
product: C/[CH:3]=[C:2]1\C[O+]=C(CC(F)F)[O:1]1
bonds: broken O1–H4; formed O1–C2, C3–H4
reaction energy: -23 kcal/mol

reactant: C[C:4]#C[CH2:3]/[O+:2]=C(/CC(F)F)[OH:1]
product: C[C:4](=C=[CH2:3])[OH+:1]C(CC(F)F)=[O:2]
bonds: broken O2–C3; formed O1–C4
reaction energy: +19 kcal/mol

reactant: O/C(CC(F)F)=[O+:1]\[CH2:2][C:3]#[C:4][CH3:5]
product: O/C(CC(F)F)=[O+:1]\[C:3](=[CH2:2])[CH:4]=[CH2:5]
bonds: broken O1–C2, C5–H6; formed O1–C3, C4–H6
reaction energy: -10 kcal/mol

reactant: CC#CC/[O+:2]=C(\O)[CH2:1]C(F)F
product: CC#CC[OH+:2]/C(O)=[CH:1]/C(F)F
bonds: broken C1–H3; formed O2–H3
reaction energy: +39 kcal/mol

reactant: CC#CC/[O+]=C(/[CH2:1]C(F)F)[OH:2]
product: CC#CCO/C(=[CH:1]/C(F)F)[OH2+:2]
bonds: broken C1–H3; formed O2–H3
reaction energy: +45 kcal/mol

reactant: CC(Br)S[CH:3]=[S:4].FC1=[C:1](S)[CH2:2]1
product: C[C@H](Br)S[C@H:3]([C@@:1]1(S)C(F)=[CH:2]1)[SH:4]
bonds: broken C2–H5; formed C1–C3, H5–S4
reaction energy: -19 kcal/mol

reactant: CC(Cl)SC[NH2:3].O=C1C[CH:1]=[CH:2]N1
product: C[C@H](Cl)SC[NH:3][C@@H:1]1CC(=O)N[CH2:2]1
bonds: broken N3–H4; formed C1–N3, C2–H4
reaction energy: -16 kcal/mol

reactant: C/C=[N:1]\C(OC)=C(\N)[OH:2]
product: C/C=[NH+:1]\C(OC)=C(\N)[O-:2]
bonds: broken O2–H3; formed N1–H3
reaction energy: +3 kcal/mol